Calculated reaction energies (gas phase, electronic energies; products apart; closed-shell steps only; ±3 kJ/mol)

# C=C(C)N[C@H]1[C@@H](C)N1C=O
  C=C(C)/N=C/C(C)NC=O   energy change -93 kJ/mol
  C=C(C)NC/C(C)=N/C=O   energy change -40 kJ/mol
  C=C(C)NC(=C\C)/N=C\O   energy change -39 kJ/mol
  C=C(C)N/C(CC)=N\C=O   energy change -99 kJ/mol
  CC(C)=N[C@H]1[C@@H](C)N1C=O   energy change -17 kJ/mol
  C=C(C)N1[C@H](O)N2[C@H](C)[C@H]12   energy change 114 kJ/mol
  C=C(C)N[C@@H]1N[C@@H]1C.[C-]#[O+]   energy change 34 kJ/mol

* * *

# C[Si](C)(CO)C/C=C\Cl
  C[Si]1(C)COC(CCl)C1   energy change -33 kJ/mol
  C[Si](C)(O)CC/C=C\Cl   energy change -159 kJ/mol
  C=CC[Si](C)(C)C=O.Cl   energy change 58 kJ/mol
  C[Si]1(C)C[C@H](O)[C@@H](Cl)C1   energy change -97 kJ/mol